Calculated barriers (gas phase, no zero-point energy; relative to separate molecules; closed-shell steps only)

From NC(=O)C(O)=S.O=C(O)CBr
1. NC(O)(OC(=O)CBr)C(O)=S; Ea = 13.6 ± 0.8 kcal/mol  (addition)
2. O.O=C(CBr)NC(=O)C(O)=S; Ea = 51.5 ± 0.8 kcal/mol


From CC(O)(P)COO
1. CC(=P)COO.O; Ea = 52.0 ± 0.5 kcal/mol  (loss of water)
2. CC(=O)COO.P; Ea = 56.0 ± 0.5 kcal/mol
3. C=C(P)COO.O; Ea = 70.6 ± 0.5 kcal/mol  (loss of water)
4. C/C(P)=C\OO.O; Ea = 72.7 ± 0.5 kcal/mol  (loss of water)
5. C.O=C(P)COO; Ea = 92.3 ± 0.5 kcal/mol  (loss of methane)


From CC(=S)C(C)=C(C)C
1. C=C(C)/C(C)=C(/C)S; Ea = 25.2 ± 0.6 kcal/mol  ([1,5] hydrogen shift)
2. CC1=C(C)C(C)(C)S1; Ea = 27.0 ± 0.6 kcal/mol  (ring closure (ring of 4))
3. CC1=C(C)C(C)CS1; Ea = 57.0 ± 0.6 kcal/mol
4. C=C(S)C(C)=C(C)C; Ea = 57.7 ± 0.6 kcal/mol  ([1,3] hydrogen shift)
5. C/C(=C1/CS1)C(C)C; Ea = 60.9 ± 2.1 kcal/mol